Isomers by computed energy, kJ/mol (electronic energies, gas phase; best shapes found; ±2 kJ/mol)

isomer,energy
CCc1ccon1,0
CCN=C=CC=O,17
CC1N/C1=C\C=O,77
CCC1=C=CON1,252

---

isomer,energy
CC(=O)N=C=CC=O,0
CC(=O)c1ccon1,3
C=C(O)c1ccon1,42
CC(=O)C1=C=CON1,250

---

isomer,energy
ClC1CCC=C1Br,0
C=CC(Cl)(Br)C=C,98
Cl[C@]12CC[C@H]1[C@@H]2Br,141
Cl[C@@]1(Br)[C@H]2CC[C@H]21,144

---

isomer,energy
COC1(C)OCCC1=S,0
COCCC(=S)C(C)=O,14
C=C(OC)C(=S)CCO,59
COC1(C)S/C1=C/CO,86
COC1(C)[OH+]CC=C1[S-],207

---

isomer,energy
O=C=C1C=C(CS)OC1F,0
C#C/C=C(\C(=O)S)C(O)F,69
O=C1SC=C2C[C@]12[C@H](O)F,77
O=C=C(C=C=CS)C(O)F,98
O=C/C(=C\C1=CS1)C(O)F,153
O=C=C(CC1=CS1)C(O)F,167

---

isomer,energy
CC(N)/C=C/C=S,0
C[C@]1(N)C[C@@H]1C=S,31
CC([NH3+])/[C-]=C/C=S,264